Calculated reactions, lowest barriers found (gas phase, electronic energies; reactants and products apart; closed-shell steps only)

reaction, reaction energy, barrier (kcal/mol)
C=CC/C(C)=N/C(C)CC>>CCC(C)N=C1CCCC1,-17 ± 1,75 ± 2
C=CC/C(C)=N/C(C)CC>>C=CCC(=C)/N=C\C.CC,+24 ± 1,83 ± 1
C=CC/C(C)=N/C(C)CC>>C.C=CCC(=C)/N=C\CC,+22 ± 1,83 ± 1
C=C=O.CC1=C(CO)N1>>C=C([O-])[NH+]1C(C)=C1CO,-14 ± 1,-2 ± 1
C=C=O.CC1=C(CO)N1>>C=COC1(C)N=C1CO,-39 ± 1,23 ± 1
CC[C@]1(S)N(C)[C@]1(C)O>>CCC(=S)C(C)(O)NC,-14 ± 1,30 ± 1
CC[C@]1(S)N(C)[C@]1(C)O>>CCC(S)N(C)C(C)=O,-32 ± 1,44 ± 1
CC[C@]1(S)N(C)[C@]1(C)O>>C=C(O)C(S)(CC)NC,-7 ± 1,60 ± 1
CC#CC/C=[O+]/C(C)(C)C>>CC=C=C/C=[O+]/C(C)(C)C,-12 ± 1,43 ± 1
OP1CCC1=S.PCC(P)=S>>OP1CCC1(S)SC(=P)CP,-20 ± 1,13 ± 1
OP1CCC1=S.PCC(P)=S>>OP123CCC1(S2)C(P)(CP)S3,-17 ± 1,36 ± 2
C[N+]1=CC(=O)C=[C-]1>>C=[N+]1C=CC([O-])=C1,-34 ± 1,35 ± 1
C[N+]1=CC(=O)C=[C-]1>>C[N+]1=C=C(O)C=[C-]1,+40 ± 2,66 ± 1
C=C=C1CC(=O)O1>>C=C=C=C.O=C=O,-9 ± 1,44 ± 1
C=C=C1CC(=O)O1>>C=C=C=O.C=C=O,+29 ± 1,50 ± 1
C=C=C1CC(=O)O1>>C#C[C@]12C[C@@]1(O)O2,+66 ± 1,80 ± 1
C=C=C1CC(=O)O1>>C=C=C1C=C(O)O1,+32 ± 1,92 ± 1
C=C1NCNCC1C>>C=NCC(C)C(C)=N,+4 ± 1,51 ± 1
C=C1NCNCC1C>>C=NC(=C)C(C)CN,+11 ± 1,58 ± 1
C=C1NCNCC1C>>CC1=NCNCC1C,-8 ± 1,59 ± 1
C=C1NCNCC1C>>C=NCC(C)C(=C)N,+8 ± 1,62 ± 1
C=C1NCNCC1C>>C=C1[NH2+]CNC[C-]1C,+56 ± 1,82 ± 1
C=C1NCNCC1C>>C=NCNC(=C)CC,+14 ± 1,109 ± 1
CCCC(=O)C(O)ON>>CCC/C(O)=C/O.N=O,+42 ± 1,49 ± 1
CCCC(=O)C(O)ON>>CCCC(=O)C=O.NO,+18 ± 1,55 ± 1
C=C(ON)/C(S)=N/N>>C=C([C]N=N)ON.S,+45 ± 1,56 ± 1
CCC(=C=S)SC(C)=O>>CCC(=S)C(=S)C(C)=O,+2 ± 1,47 ± 2
CCC(=C=S)SC(C)=O>>CCC#CSOC(C)=S,+37 ± 1,55 ± 1
CCC(=C=S)SC(C)=O>>C=C.CC(=O)SC#CS,+43 ± 1,58 ± 1
CCC(=C=S)SC(C)=O>>CC(O)=S.CC=C=C=S,+35 ± 1,61 ± 2
CCC(=C=S)SC(C)=O>>C=C=O.CCC(=S)C=S,+29 ± 1,65 ± 1
CCC(=C=S)SC(C)=O>>C/C=C1\SC1=S.CC=O,+34 ± 1,66 ± 1
CCC(=C=S)SC(C)=O>>C=C(O)SC(=C=S)CC,+18 ± 1,71 ± 1
O=C(F)C(=S)CC1=CCC1>>C=CC(=C)CC(=S)C(=O)F,-9 ± 1,36 ± 1
O=C(F)C(=S)CC1=CCC1>>F[C@H]1O[C@@H]2CC=C2CC1=S,+9 ± 1,73 ± 1